Computed reactions, easiest found (gas phase, no zero-point energy; reactants and products apart; closed-shell steps only; from a machine-learned potential)

{
 "reactant": "CC1=NC(=S)C[SiH2]1",
 "reactions_kj_mol": [
  {
   "product": "CC1=[SiH]CC(S)=N1",
   "reaction_energy": 90,
   "barrier": 223,
   "error": 2,
   "type": "[1,5] hydrogen shift"
  },
  {
   "product": "CC1=NC(S)=C[SiH2]1",
   "reaction_energy": 14,
   "barrier": 239,
   "error": 2,
   "type": "[1,3] hydrogen shift"
  },
  {
   "product": "S=C1C[SiH2]CC=N1",
   "reaction_energy": -23,
   "barrier": 270,
   "error": 2
  },
  {
   "product": "CC12N=C(C[SiH2]1)S2",
   "reaction_energy": 250,
   "barrier": 273,
   "error": 2,
   "type": "ring closure (ring of 4)"
  },
  {
   "product": "C=C1N=C(S)C[SiH2]1",
   "reaction_energy": 0,
   "barrier": 285,
   "error": 2,
   "type": "[1,5] hydrogen shift"
  }
 ]
}

* * *

{
 "reactant": "CC(C)(C)C(N)C#CO",
 "reactions_kj_mol": [
  {
   "product": "CC(C)(C)C([NH3+])C#C[O-]",
   "reaction_energy": 44,
   "barrier": 153,
   "error": 3,
   "type": "[1,5] hydrogen shift"
  },
  {
   "product": "C=C(C)C.NC=C=CO",
   "reaction_energy": 52,
   "barrier": 240,
   "error": 3
  },
  {
   "product": "CC(C)(C)C(N)C=C=O",
   "reaction_energy": -128,
   "barrier": 255,
   "error": 3
  },
  {
   "product": "CC(C)(C)C(N)=C=CO",
   "reaction_energy": -55,
   "barrier": 303,
   "error": 3,
   "type": "[1,3] hydrogen shift"
  },
  {
   "product": "C#CO.CC(C)(C)C=N",
   "reaction_energy": 83,
   "barrier": 311,
   "error": 3
  },
  {
   "product": "CC(C)C.N=CC#CO",
   "reaction_energy": 79,
   "barrier": 426,
   "error": 3
  }
 ]
}

* * *

{
 "reactant": "C#CC1(C)OCN1C",
 "reactions_kj_mol": [
  {
   "product": "C=C=C(C)OCN=C",
   "reaction_energy": -34,
   "barrier": 158,
   "error": 2
  },
  {
   "product": "C#C/C(C)=N\\C.C=O",
   "reaction_energy": 4,
   "barrier": 162,
   "error": 2,
   "type": "retro-[2+2] cycloaddition"
  },
  {
   "product": "C#C/C(C)=N/C.C=O",
   "reaction_energy": 20,
   "barrier": 169,
   "error": 2,
   "type": "retro-[2+2] cycloaddition"
  },
  {
   "product": "C#CC(C)=O.C=NC",
   "reaction_energy": -5,
   "barrier": 175,
   "error": 2,
   "type": "retro-[2+2] cycloaddition"
  },
  {
   "product": "C=C=C(C)N(C)C=O",
   "reaction_energy": -158,
   "barrier": 208,
   "error": 3
  },
  {
   "product": "CC12[C-]=C[N+]1(C)CO2",
   "reaction_energy": 204,
   "barrier": 231,
   "error": 2,
   "type": "ring closure (ring of 4)"
  },
  {
   "product": "CC1=C=COCN1C",
   "reaction_energy": 3,
   "barrier": 256,
   "error": 2,
   "type": "[1,3] shift of a group"
  }
 ]
}

* * *

{
 "reactant": "CC(CO)SN.OCN=S",
 "reactions_kj_mol": [
  {
   "product": "CC(C=O)SN.OCNS",
   "reaction_energy": -90,
   "barrier": 80,
   "error": 3
  },
  {
   "product": "CC(CO)SNSNCO",
   "reaction_energy": -144,
   "barrier": 92,
   "error": 3,
   "type": "addition"
  },
  {
   "product": "CC(COSNCO)SN",
   "reaction_energy": -116,
   "barrier": 130,
   "error": 3,
   "type": "addition"
  }
 ]
}

* * *

{
 "reactant": "N[C@@](P)(S)[C@@]1(Cl)C=CC[SiH2]1",
 "reactions_kj_mol": [
  {
   "product": "[NH3+][C@@](P)([S-])[C@@]1(Cl)C=CC[SiH2]1",
   "reaction_energy": 59,
   "barrier": 127,
   "error": 3,
   "type": "[1,3] hydrogen shift"
  },
  {
   "product": "N=C(P)C1(Cl)C=CC[SiH2]1.S",
   "reaction_energy": 67,
   "barrier": 171,
   "error": 3,
   "type": "loss of hydrogen sulfide"
  },
  {
   "product": "ClC1C=CC[SiH2]1.NC(P)=S",
   "reaction_energy": 40,
   "barrier": 284,
   "error": 3
  }
 ]
}

* * *

{
 "reactant": "CSC1=C=C(C)OC(C)(O)C1",
 "reactions_kj_mol": [
  {
   "product": "C=C(C#CC)SC.CC(=O)O",
   "reaction_energy": -30,
   "barrier": 150,
   "error": 3,
   "type": "retro-[4+2] cycloaddition"
  },
  {
   "product": "CSC(=C=C(C)O)CC(C)=O",
   "reaction_energy": -62,
   "barrier": 174,
   "error": 3
  },
  {
   "product": "CS/C(=C\\C(C)=O)CC(C)=O",
   "reaction_energy": -146,
   "barrier": 199,
   "error": 3
  }
 ]
}

* * *

{
 "reactant": "CC(C)(C)C[Si](C)(C)Cl",
 "reactions_kj_mol": [
  {
   "product": "C=[Si](C)Cl.CC(C)(C)C",
   "reaction_energy": 228,
   "barrier": 387,
   "error": 3
  },
  {
   "product": "C.C=[Si](Cl)CC(C)(C)C",
   "reaction_energy": 229,
   "barrier": 391,
   "error": 3,
   "type": "loss of methane"
  },
  {
   "product": "C.C/[Si](Cl)=C\\C(C)(C)C",
   "reaction_energy": 226,
   "barrier": 394,
   "error": 3,
   "type": "loss of methane"
  },
  {
   "product": "CC(C)(C)[Si](C)(C)CCl",
   "reaction_energy": 151,
   "barrier": 413,
   "error": 3
  },
  {
   "product": "C[SiH](C)CC(C)(C)CCl",
   "reaction_energy": 171,
   "barrier": 470,
   "error": 3
  }
 ]
}

* * *

{
 "reactant": "C=C(C)C(=S)OC",
 "reactions_kj_mol": [
  {
   "product": "COC1=C(C)CS1",
   "reaction_energy": 65,
   "barrier": 166,
   "error": 2,
   "type": "ring closure (ring of 4)"
  },
  {
   "product": "C=O.CC(C)=C=S",
   "reaction_energy": 123,
   "barrier": 274,
   "error": 2,
   "type": "loss of formaldehyde"
  }
 ]
}

* * *

{
 "reactant": "CCO/C(C)=N\\C(C)C",
 "reactions_kj_mol": [
  {
   "product": "C=C.CC(=O)NC(C)C",
   "reaction_energy": 1,
   "barrier": 214,
   "error": 3,
   "type": "loss of ethylene"
  },
  {
   "product": "C=C(NC(C)C)OCC",
   "reaction_energy": 30,
   "barrier": 262,
   "error": 3,
   "type": "[1,3] hydrogen shift"
  },
  {
   "product": "CC.CC(=O)N=C(C)C",
   "reaction_energy": -8,
   "barrier": 274,
   "error": 3,
   "type": "loss of ethane"
  },
  {
   "product": "C/C(O)=N/C(C)C.C=C",
   "reaction_energy": 63,
   "barrier": 279,
   "error": 3,
   "type": "loss of ethylene"
  },
  {
   "product": "C=C=NC(C)C.CCO",
   "reaction_energy": 136,
   "barrier": 293,
   "error": 3,
   "type": "loss of ethanol"
  }
 ]
}

* * *

{
 "reactant": "C=C([O-])c1cccs1",
 "reactions_kj_mol": [
  {
   "product": "CC(=O)c1[c-]ccs1",
   "reaction_energy": 69,
   "barrier": 188,
   "error": 2,
   "type": "[1,4] hydrogen shift"
  },
  {
   "product": "[O-]C1=C2SC=CC2C1",
   "reaction_energy": 111,
   "barrier": 219,
   "error": 3,
   "type": "ring closure (ring of 4)"
  },
  {
   "product": "O=C1C/C1=C/C=C\\[S-]",
   "reaction_energy": 137,
   "barrier": 250,
   "error": 2
  },
  {
   "product": "[O-]C1=C2C=CC(C1)S2",
   "reaction_energy": 176,
   "barrier": 348,
   "error": 2,
   "type": "ring closure (ring of 5)"
  }
 ]
}

* * *

{
 "reactant": "N=C1C[C@@H]2C[C@H]1S2",
 "reactions_kj_mol": [
  {
   "product": "C=CCC(=N)C=S",
   "reaction_energy": 39,
   "barrier": 213,
   "error": 9
  },
  {
   "product": "NC12CC3C[C-]1[S+]32",
   "reaction_energy": 211,
   "barrier": 311,
   "error": 2
  },
  {
   "product": "C[C@@H]1C[C@H](C#N)S1",
   "reaction_energy": -36,
   "barrier": 381,
   "error": 2
  }
 ]
}

* * *

{
 "reactant": "CCCP(C)CC(C)SC#N",
 "reactions_kj_mol": [
  {
   "product": "C=CCP(C)CCC.N=C=S",
   "reaction_energy": 79,
   "barrier": 183,
   "error": 3
  },
  {
   "product": "C#N.CCCP(C)CC(C)=S",
   "reaction_energy": 84,
   "barrier": 359,
   "error": 9,
   "type": "loss of hydrogen cyanide"
  },
  {
   "product": "CC#N.CCCP(C)CC=S",
   "reaction_energy": 69,
   "barrier": 446,
   "error": 3
  }
 ]
}